Lowest calculated barriers found (gas phase, electronic energies; reactants and products apart; closed-shell steps only)

# C[C@@H]1C(=N)CC[C@H](O)CC1=O

| product | reaction energy (kJ/mol) | barrier (kJ/mol) |
|---|---|---|
| C=C(O)C(C)C(=N)CCC=O | 69 ± 3 | 163 ± 3 |
| C[C@@H]1C(=[NH2+])CC[C@H](O)C=C1[O-] | 149 ± 3 | 226 ± 3 |
| CC1C(=N)CCC=CC1=O.O | 54 ± 3 | 280 ± 3 |
| C[C@@H]1C(=N)CC[C@H](O)C=C1O | 56 ± 3 | 286 ± 3 |
| C=C(O)C(C)C(=N)C/C=C\O | 99 ± 3 | 297 ± 3 |
| CC1C(=N)CC=CCC1=O.O | 57 ± 3 | 302 ± 3 |
| CC(=O)C(C)C(=N)CCC=O | 28 ± 3 | 373 ± 3 |
| CCC(=N)C(C)C(=O)CC=O | 40 ± 3 | 386 ± 3 |

# C1O[C@@H]1[C@H]1CC[C@@H]([C@@H]2CO2)CC1

| product | reaction energy (kJ/mol) | barrier (kJ/mol) |
|---|---|---|
| CC(=O)[C@H]1CC[C@@H]([C@@H]2CO2)CC1 | -118 ± 2 | 278 ± 9 |
| OCC=C1CCC(C2CO2)CC1 | -45 ± 2 | 281 ± 2 |

# CCC1=C=C(C)C(Br)CS1

| product | reaction energy (kJ/mol) | barrier (kJ/mol) |
|---|---|---|
| C=S.CCC#C/C(C)=C\Br | 117 ± 3 | 178 ± 3 |
| Br.CCC1=C=C(C)C=CS1 | 57 ± 3 | 188 ± 9 |
| CCC#C[C@@H](C)[C@@H](Br)C=S | 8 ± 3 | 214 ± 3 |
| CCC1=C2[C@@H](C)[C@]2(Br)CS1 | 35 ± 3 | 231 ± 3 |
| CCC#C/C(C)=C(/Br)CS | -7 ± 3 | 239 ± 3 |

# C=NCOCC.COC#CNO

| product | reaction energy (kJ/mol) | barrier (kJ/mol) |
|---|---|---|
| CCOCNCCOC#CNO | -94 ± 4 | 331 ± 4 |

# C/C=C(\O)NC.O=C1CSC1Cl

| product | reaction energy (kJ/mol) | barrier (kJ/mol) |
|---|---|---|
| CNC(=O)[C@@H](C)[C@]1(O)CS[C@H]1Cl | -182 ± 4 | -4 ± 4 |
| CNC(=O)[C@@H](C)[C@@]1(O)CS[C@@H]1Cl | -179 ± 4 | -3 ± 4 |
| C/N=C(/O)[C@@H](C)[C@@]1(O)CS[C@@H]1Cl | -109 ± 4 | 62 ± 4 |
| C/N=C(/O)[C@@H](C)[C@]1(O)CS[C@H]1Cl | -106 ± 4 | 64 ± 4 |

# O[C@@]12CCS[C@@H]1OCS2

| product | reaction energy (kJ/mol) | barrier (kJ/mol) |
|---|---|---|
| O=C1CCSC1OCS | 48 ± 3 | 194 ± 3 |
| C1=C2SCOC2SC1.O | 88 ± 3 | 338 ± 3 |
| C1OC2=C(CCS2)S1.O | 90 ± 3 | 338 ± 3 |
| O=C1CCSCOCS1 | 56 ± 3 | 369 ± 3 |
| CCSC1OCSC1=O | 21 ± 3 | 378 ± 3 |

# C=C1[C@@H](S)[C@@H]1N=C=O

| product | reaction energy (kJ/mol) | barrier (kJ/mol) |
|---|---|---|
| N#COCC1=CC1S | 154 ± 2 | 237 ± 2 |
| C#CC(S)/C=N/C=O | 52 ± 2 | 243 ± 2 |
| C=C=C(S)/C=N\C=O | 29 ± 2 | 283 ± 9 |

# C=CCC/C(O)=[O+]/CC#N

| product | reaction energy (kJ/mol) | barrier (kJ/mol) |
|---|---|---|
| C=CCCC1=[O+]CC(=N)O1 | -18 ± 3 | 143 ± 3 |